Loss of methane, calculated (electronic energies, gas phase; products apart; closed-shell steps only; from a machine-learned potential)

reaction energy, barrier in kJ/mol
CBOCC(C)=O | C.O=C1CBOC1 | +24 ± 2 | 242 ± 2
CC1(O)CCCN1N | C.NN1CCCC1=O | -20 ± 2 | 313 ± 2
CC(N)(/C=C\N)CNN | C.N=C/C=C(\N)CNN | +29 ± 3 | 354 ± 3
CC(C)COC(C)(O)Br | C.CC(C)COC(=O)Br | +5 ± 3 | 364 ± 3
C[C@@H]1CCC[C@@]1(N)[C@@H](C)S | C.C[C@@H]1CCC[C@@]1(N)C=S | +68 ± 3 | 367 ± 9
C[C@@H](C=O)/C=C/O[C@@H](C)O | C.CC(C=O)/C=C/OC=O | +13 ± 2 | 373 ± 2
C=C[C@@](C)(OSC)[C@H](C)P | C.C=CC(C)(C=P)OSC | +86 ± 3 | 377 ± 9
C=C[C@@H](CC)C[C@@H](C)O | C.C=CC(CC)CC=O | +48 ± 2 | 379 ± 2
CO[C@@H]1N(C)CSC[C@@]1(C)O | C.COC1C(=O)CSCN1C | +69 ± 3 | 381 ± 3
CC(CN)C(C)(C)Cl | C.CC(C)(Cl)/C=C/N | +63 ± 2 | 391 ± 9
CNC(C)N(C)C(=O)CN | C.C/N=C/N(C)C(=O)CN | +29 ± 3 | 430 ± 3
CO[C@@H]1N(C)CSC[C@@]1(C)O | C.CN1CSCC(C)(O)C1=O | -53 ± 3 | 430 ± 3
C[C@@H]1CC[C@@H](C)[C@@H](O)N1 | C.C[C@@H]1CC=CN[C@@H]1O | +70 ± 3 | 453 ± 3